Calculated reactions and barriers (gas phase, electronic energies; relative to separate molecules; products apart, ions in contact; closed-shell steps only; from a machine-learned potential)

F[C:2]1(/N=C\[CH3:1])C[O:3]1 → F/[C:2](C[OH:3])=N/C=[CH2:1] (rearrangement): broken C1–H4, C2–O3; formed O3–H4; energy change -46 ± 2 kJ/mol   activation energy 182 ± 2 kJ/mol

C1OO[CH2:2]C1=[O:1].N[C:4](C=O)=[NH:3] → N[C:4](C=O)([O:1]C1=[CH:2]OOC1)[NH2:3] (addition): broken C2–H5; formed O1–C4, H5–N3; energy change +39 ± 3 kJ/mol   activation energy 105 ± 3 kJ/mol

C1OOC[C:2]1=[O:1].NC(C=O)=[NH:3] → N/C(C=O)=[N:3]\[C:2]1([OH:1])COOC1 (addition): broken N3–H4; formed O1–H4, C2–N3; energy change -67 ± 3 kJ/mol   activation energy 108 ± 3 kJ/mol

C1OOC[C:2]1=[O:1].N=C(C=O)[NH2:3] → N=C(C=O)[NH:3][C:2]1([OH:1])COOC1 (addition): broken N3–H4; formed O1–H4, C2–N3; energy change -51 ± 3 kJ/mol   activation energy 198 ± 3 kJ/mol

CC/[C:1](S)=C(/F)[O:2][CH3:3] → CC[C:1](S)(C(F)=[O:2])[CH3:3] ([1,3] shift of a group): broken O2–C3; formed C1–C3; energy change -147 ± 2 kJ/mol   activation energy 190 ± 9 kJ/mol

CO/C(F)=[C:2](\[CH2:1]C)[SH:3] → COC(F)=[C:2]=[CH:1]C.[SH2:3] (loss of hydrogen sulfide): broken C1–H4, C2–S3; formed S3–H4; energy change +150 ± 2 kJ/mol   activation energy 385 ± 2 kJ/mol

C[O:1][F:2].NC[SiH:3]1O[CH2:4]1 → C[O:1][CH2:4]O[SiH:3](CN)[F:2] (two become one): broken O1–F2, Si3–C4; formed O1–C4, F2–Si3; energy change -684 ± 2 kJ/mol   activation energy 26 ± 2 kJ/mol

C[O:1][F:2].N[CH2:3][SiH:4]1CO1 → C1O[SiH:4]1[F:2].C[O-:1].[NH2+]=[CH2:3] (loss of methoxide): broken O1–F2, C3–Si4; formed F2–Si4; energy change -171 ± 9 kJ/mol   activation energy 53 ± 2 kJ/mol

CCON[CH:2]=[CH2:1].O[C@@]1(Cl)C[C@@H]1[NH2:3] → CCON[C@@H:2]([CH3:1])[NH:3][C@H]1C[C@@]1(O)Cl (addition): broken N3–H4; formed C1–H4, C2–N3; energy change -91 ± 4 kJ/mol   activation energy 239 ± 4 kJ/mol

C/C(C=[CH2:1])=[C:2](/C)C(C)C(C)C → CC1=C[CH2:1][C@@:2]1(C)[C@@H](C)C(C)C (ring closure (ring of 4)): formed C1–C2; energy change +30 ± 2 kJ/mol   activation energy 194 ± 2 kJ/mol

C/C(C=[CH2:1])=[C:2](/C)C(C)[CH:3](C)C → C/C(=C/[CH3:1])[C@:2]1(C)[C@@H](C)[C:3]1(C)C (rearrangement): broken C3–H4; formed C1–H4, C2–C3; energy change +18 ± 2 kJ/mol   activation energy 283 ± 2 kJ/mol